Calculated reactions, lowest barriers found (gas phase, electronic energies; reactants and products apart; closed-shell steps only; from a machine-learned potential)

**CN1C(O)=NCSC12CN2**
  CN1C(=O)NCSC12CN2   barrier 30.8 ± 0.7 kcal/mol   ΔE = -10.6 ± 0.7 kcal/mol  ([1,3] hydrogen shift)
  CNC1(SCN=C=O)CN1   barrier 43.2 ± 0.7 kcal/mol   ΔE = 4.6 ± 0.7 kcal/mol
  C=N/C(O)=N/C.S=C1CN1   barrier 48.4 ± 0.7 kcal/mol   ΔE = 43.4 ± 0.7 kcal/mol  (retro-[4+2] cycloaddition)
  CC(=N)N(C)/C(O)=N\C=S   barrier 56.0 ± 0.7 kcal/mol   ΔE = -12.3 ± 0.7 kcal/mol
  C/N=C(\O)N1CSC(=N)C1   barrier 58.1 ± 0.8 kcal/mol   ΔE = -14.6 ± 0.7 kcal/mol
  CN(C1=NC1)/C(O)=N\CS   barrier 59.1 ± 0.7 kcal/mol   ΔE = 24.2 ± 0.7 kcal/mol
  C=NC1(O)NCC(=S)N1C   barrier 62.4 ± 0.7 kcal/mol   ΔE = -18.3 ± 0.7 kcal/mol
  C=NC1SCN=C(O)N1C   barrier 75.3 ± 0.7 kcal/mol   ΔE = -8.2 ± 0.7 kcal/mol

* * *

**C#C/C=C/S.F[C@H]1O[C@@]1(F)Cl**
  C=C=C[C@@H](S)[C@]1(F)O[C@@]1(F)Cl   barrier 58.8 ± 0.8 kcal/mol   ΔE = -25.8 ± 0.8 kcal/mol  (addition)
  C=C=C[C@H](S)[C@]1(F)O[C@@]1(F)Cl   barrier 59.0 ± 0.8 kcal/mol   ΔE = -25.4 ± 0.8 kcal/mol  (addition)
  F[C@@]1(Cl)O[C@@]1(F)C=C=CCS   barrier 66.0 ± 0.8 kcal/mol   ΔE = -26.2 ± 0.8 kcal/mol  (addition)

* * *

**C=C(C)C(N)OC(C)C**
  CC(C)=CN.CC(C)=O   barrier 46.8 ± 0.6 kcal/mol   ΔE = 1.5 ± 0.6 kcal/mol  (loss of acetone)
  C=C(C)C=N.CC(C)O   barrier 52.6 ± 0.6 kcal/mol   ΔE = 11.9 ± 0.6 kcal/mol
  C=C(C)C(N)O.C=CC   barrier 68.5 ± 0.6 kcal/mol   ΔE = 18.4 ± 0.6 kcal/mol  (loss of propene)
  CC(C)OC1NC1(C)C   barrier 73.6 ± 0.6 kcal/mol   ΔE = 10.4 ± 0.6 kcal/mol

* * *

**C=C[C@](C)(NCC[SiH3])[C@@H](C)O**
  C=CC(C)(C=C)NCC[SiH3].O   barrier 74.5 ± 0.8 kcal/mol   ΔE = 16.2 ± 0.8 kcal/mol  (loss of water)
  C[C@H]1OCC[C@]1(C)NCC[SiH3]   barrier 78.4 ± 0.8 kcal/mol   ΔE = -9.6 ± 0.8 kcal/mol
  C.C=CC(C)(C=O)NCC[SiH3]   barrier 93.2 ± 0.8 kcal/mol   ΔE = 11.5 ± 0.8 kcal/mol  (loss of methane)

* * *

**C1=NC=NNC1.CC1=NCC1Cl**
  C[C@]12[C@H](Cl)CN1[C@@H]1CNN2C=N1   barrier 18.5 ± 0.8 kcal/mol   ΔE = -12.6 ± 0.9 kcal/mol  ([4+2] cycloaddition)
  C[C@]12[C@@H](Cl)CN1[C@H]1CNN2C=N1   barrier 27.1 ± 0.8 kcal/mol   ΔE = -6.3 ± 0.9 kcal/mol  ([4+2] cycloaddition)
  CC1=N[C@H]([C@@H]2CNNC=N2)[C@H]1Cl   barrier 67.6 ± 0.8 kcal/mol   ΔE = -19.5 ± 0.8 kcal/mol  (addition)

* * *

**C=C(P)C(S)OC**
  C=C(P)C=S.CO   barrier 39.3 ± 0.5 kcal/mol   ΔE = 12.8 ± 0.5 kcal/mol  (loss of methanol)
  C/C(P)=C/S.C=O   barrier 48.1 ± 0.5 kcal/mol   ΔE = 8.5 ± 0.5 kcal/mol  (loss of formaldehyde)
  CO[C@H]1S[C@]1(C)P   barrier 49.0 ± 0.5 kcal/mol   ΔE = -6.4 ± 0.5 kcal/mol
  COC(S)C(C)=P   barrier 69.0 ± 0.5 kcal/mol   ΔE = -2.7 ± 0.5 kcal/mol  ([1,3] hydrogen shift)
  C=C(P)C=O.CS   barrier 76.7 ± 0.6 kcal/mol   ΔE = 1.8 ± 0.5 kcal/mol  (loss of methanethiol)

* * *

**FC1(C2C=NO2)CC1**
  O=N/C=C/C1(F)CC1   barrier 31.3 ± 0.6 kcal/mol   ΔE = -1.3 ± 0.6 kcal/mol  (ring opening)
  C#N.O=CC1(F)CC1   barrier 37.3 ± 2.1 kcal/mol   ΔE = -38.1 ± 0.6 kcal/mol  (retro-[2+2] cycloaddition)
  O=N/C=C\C1(F)CC1   barrier 39.6 ± 0.6 kcal/mol   ΔE = 1.2 ± 2.1 kcal/mol  (ring opening)
  C1=NOC1=C1CC1.F   barrier 72.3 ± 0.6 kcal/mol   ΔE = 21.4 ± 0.6 kcal/mol  (loss of hydrogen fluoride)
  FC1(C2[C]NO2)CC1   barrier 76.9 ± 0.6 kcal/mol   ΔE = 39.9 ± 0.6 kcal/mol  ([1,2] hydrogen shift)
  [C-]#[N+]OCC1(F)CC1   barrier 78.5 ± 0.6 kcal/mol   ΔE = 19.4 ± 0.6 kcal/mol

* * *

**C=C1CNC(CCF)N1CO**
  C=O.CC1=NC(CCF)NC1   barrier 32.8 ± 0.8 kcal/mol   ΔE = 11.1 ± 0.8 kcal/mol  (loss of formaldehyde)
  C=C1CNC(CCF)N1.C=O   barrier 45.9 ± 0.8 kcal/mol   ΔE = 20.8 ± 0.8 kcal/mol  (loss of formaldehyde)
  C=C1[CH-]NC(CCF)[NH+]1CO   barrier 88.1 ± 0.8 kcal/mol   ΔE = 55.6 ± 0.8 kcal/mol  (hydrogen shift)
  C=CN(CO)C(CCF)N=C   barrier 113.3 ± 0.8 kcal/mol   ΔE = 18.1 ± 0.8 kcal/mol

* * *

**C=C(N)C(C)C**
  CC(=N)C(C)C   barrier 62.7 ± 0.4 kcal/mol   ΔE = -4.0 ± 0.4 kcal/mol  ([1,3] hydrogen shift)
  [CH-]=C([NH3+])C(C)C   barrier 74.7 ± 0.4 kcal/mol   ΔE = 70.1 ± 0.4 kcal/mol  ([1,3] hydrogen shift)
  CC(C)=C(C)N   barrier 76.6 ± 0.4 kcal/mol   ΔE = -0.5 ± 0.4 kcal/mol  ([1,3] hydrogen shift)
  C=C([NH3+])[C-](C)C   barrier 78.5 ± 0.4 kcal/mol   ΔE = 65.1 ± 0.4 kcal/mol  ([1,3] hydrogen shift)
  C.CC1CC1=N   barrier 100.5 ± 0.5 kcal/mol   ΔE = 38.8 ± 0.4 kcal/mol  (loss of methane)

* * *

**C=C=C(/C=C(\O)NC)CC**
  C=C/C(=C\C(=O)NC)CC   barrier 14.7 ± 0.7 kcal/mol   ΔE = -31.7 ± 0.7 kcal/mol  ([1,5] hydrogen shift)
  C=C=C(/C=C(\[O-])[NH2+]C)CC   barrier 39.5 ± 0.7 kcal/mol   ΔE = 20.7 ± 0.7 kcal/mol  ([1,3] hydrogen shift)
  C=C=C(CC)CC(=O)NC   barrier 53.1 ± 0.7 kcal/mol   ΔE = -18.3 ± 0.7 kcal/mol  ([1,3] hydrogen shift)
  C=C.CC#C/C=C(\O)NC   barrier 53.6 ± 0.7 kcal/mol   ΔE = 28.5 ± 0.7 kcal/mol  (loss of ethylene)

* * *

**CC1=CN=C=CC1=N**
  C#C/N=C\C(C)=C=N   barrier 25.9 ± 0.6 kcal/mol   ΔE = 12.2 ± 0.6 kcal/mol  (ring opening)
  C=C1C=N[C]C=C1N   barrier 37.4 ± 2.1 kcal/mol   ΔE = 6.6 ± 2.1 kcal/mol  ([1,8] hydrogen shift)
  CC1C=NC#CC1=N   barrier 64.6 ± 0.6 kcal/mol   ΔE = 27.7 ± 0.6 kcal/mol  ([1,5] hydrogen shift)
  CC1=CN=CC1=C=N   barrier 66.5 ± 0.6 kcal/mol   ΔE = -32.1 ± 0.6 kcal/mol

* * *

**NC1(N=O)C=CCC1**
  N=O.NC1=CCC=C1   barrier 43.1 ± 0.7 kcal/mol   ΔE = 24.1 ± 2.1 kcal/mol
  N.O=NC1=CC=CC1   barrier 58.9 ± 0.6 kcal/mol   ΔE = 11.0 ± 0.6 kcal/mol  (loss of ammonia)
  N.O=NC1=CCC=C1   barrier 66.8 ± 0.6 kcal/mol   ΔE = 13.4 ± 2.1 kcal/mol  (loss of ammonia)
  O=N[C@]12CCC[C@H]1N2   barrier 82.7 ± 0.6 kcal/mol   ΔE = 9.4 ± 0.6 kcal/mol
  C=CCCC(=N)N=O   barrier 100.5 ± 0.6 kcal/mol   ΔE = 16.4 ± 2.1 kcal/mol
  CC/C=C\C(=N)N=O   barrier 101.1 ± 0.6 kcal/mol   ΔE = 14.4 ± 2.1 kcal/mol